Calculated start, saddle point and product (gas phase, electronic energies; ±2 kJ/mol)

CC(=O)/C=C\CF.[Cl-] → C=CC(Cl)C(C)=O.[F-]

Reactant (Å):
C -0.59 0.02 -1.33
C -1.44 -0.12 -0.30
C -1.17 -0.38 1.14
O -2.13 -0.61 1.85
C 0.22 -0.35 1.68
C 0.91 -0.04 -1.31
F 1.31 -1.40 -1.27
H -1.04 0.18 -2.30
H -2.50 -0.08 -0.51
H 0.66 0.65 1.53
H 0.85 -1.06 1.16
H 0.18 -0.60 2.74
H 1.31 0.37 -2.23
H 1.35 0.50 -0.48
Cl 1.62 2.72 0.54

Transition state (Å), 143 kJ/mol above it:
C -0.45 0.25 -1.32
C -1.04 0.79 -0.11
C -0.92 0.01 1.18
O -1.95 -0.26 1.79
C 0.42 -0.46 1.64
C 0.84 -0.22 -1.43
F 1.12 -1.99 -0.89
H -1.11 0.19 -2.17
H -2.08 1.05 -0.24
H 1.14 0.36 1.62
H 0.77 -1.23 0.93
H 0.33 -0.87 2.64
H 1.21 -0.47 -2.42
H 1.59 0.10 -0.73
Cl -0.31 2.54 0.43

Product (Å), at 96 kJ/mol:
C -0.40 0.48 -1.41
C -1.09 0.82 -0.13
C -0.79 0.00 1.13
O -1.74 -0.51 1.69
C 0.61 -0.12 1.60
C 0.44 -0.54 -1.62
F 1.63 -2.34 0.26
H -0.68 1.13 -2.23
H -2.17 0.79 -0.25
H 1.21 0.73 1.30
H 1.05 -1.05 1.12
H 0.62 -0.25 2.68
H 0.81 -0.67 -2.63
H 0.80 -1.26 -0.87
Cl -0.75 2.57 0.27

Bond lengths, start to saddle to product (Å; atoms in order): C6-F7 1.41, 1.87, 2.87; C2-Cl15 4.26, 1.97, 1.83